Calculated reactions and barriers (gas phase, no zero-point energy; products apart; closed-shell steps only; ±3 kJ/mol)

CCO[C@@H:1](C[NH2:2])[C@@H](C)S>>CCO[C-:1](C[NH3+:2])C(C)S
broken C1-H3; formed N2-H3
barrier 284 kJ/mol   reaction energy 274 kJ/mol

CC[O:1][C@H:2]([C@@H](C)S)[CH2:3]N>>CC(S)/[CH:2]=[CH:3]/N.CC[OH:1]
broken O1-C2, C3-H4; formed O1-H4
barrier 294 kJ/mol   reaction energy 57 kJ/mol

CCO[C@@H:1](CN)[C@@H](C)[SH:2]>>CCO[C@@:1]1(CN)[C@@H](C)[S:2]1.[H:3][H:4]
broken C1-H3, S2-H4; formed C1-S2, H3-H4
barrier 304 kJ/mol   reaction energy 120 kJ/mol

CCO[C@H:1](CN)[C@H:2](C)[SH:3]>>CCO[CH2:1]CN.C[CH:2]=[S:3]
broken C1-C2, S3-H4; formed C1-H4
barrier 340 kJ/mol   reaction energy 100 kJ/mol


O=C1O[C:1](=O)[C:3](=O)[O:2]C1F>>O=C1O[C:1](=O)[O:2]C1F.[O+]#[C-:3]
broken C1-C3, O2-C3; formed C1-O2
barrier 198 kJ/mol   reaction energy -28 kJ/mol

O=C1OC(=O)[C:4](=O)[O:3][CH:1]1[F:2]>>O=C(OC(=O)[C:4](=O)[F:2])[CH:1]=[O:3]
broken C1-F2, O3-C4; formed F2-C4
barrier 207 kJ/mol   reaction energy 41 kJ/mol

O=C1OC(=[O:1])[CH:2](F)OC1=O>>O=c1oc([OH:1])[c:2](F)oc1=O
broken C2-H3; formed O1-H3
barrier 340 kJ/mol   reaction energy 103 kJ/mol